Computed reactions, easiest found (electronic energies, gas phase)

reaction, barrier, reaction energy (kcal/mol)
CC1(N=O)OCC=C1Br >> C[C@@]12OC=C[C@]1(Br)N2O  37.6 ± 0.6  3.6 ± 0.6
CC1(N=O)OCC=C1Br >> C=CC(Br)(N=O)C(C)=O  44.8 ± 2.1  2.3 ± 0.6
CC1(N=O)OCC=C1Br >> C[C@@]12O[C@H]3C[C@]1(Br)N2O3  68.0 ± 0.6  -10.2 ± 0.6